Computed reactions and barriers (gas phase, no zero-point energy; reactants and products apart; closed-shell steps only; from a machine-learned potential)

CC[C:2](CN(B(C)C)[CH3:3])=[CH2:1]>>CC[CH:2]1CN(B(C)C)[CH2:3][CH2:1]1
broken C3–H4; formed C1–C3, C2–H4
ΔE -76 ± 3 kJ/mol, barrier 322 ± 9 kJ/mol

C[C:2](=O)[S:3]O.SC1C2=C([NH2:1])NN21>>C[C:2](=O)[NH:1]C1=C2C(S)N2N1.O[SH:3]
broken N1–H4, C2–S3; formed N1–C2, H4–S3
ΔE +31 ± 4 kJ/mol, barrier 178 ± 4 kJ/mol

C/C=C/C(=C/C#[CH:1])[OH:2]>>C/C=C/C(C=C=[CH2:1])=[O:2]
broken O2–H3; formed C1–H3
ΔE -21 ± 1 kJ/mol, barrier 164 ± 1 kJ/mol

CC(=N)C[C:3](C[CH:2]=[CH2:1])=[C:4]=O>>CC(=N)C[C@:3]12C[C@H:2]1[CH2:1][C:4]2=O
formed C1–C4, C2–C3
ΔE 0 ± 3 kJ/mol, barrier 114 ± 3 kJ/mol

C=CCC(=C=O)[CH2:1]C(C)=[NH:2]>>C=CCC(=C=O)/[CH:1]=C(/C)[NH2:2]
broken C1–H3; formed N2–H3
ΔE -1 ± 3 kJ/mol, barrier 283 ± 3 kJ/mol

C#CC1=N[CH2:1][CH2:2][O:3]CC1=O>>C#C/C(=N/[CH:1]=[CH2:2])C(=O)C[OH:3]
broken C1–H4, C2–O3; formed O3–H4
ΔE +10 ± 3 kJ/mol, barrier 268 ± 3 kJ/mol

O=C1COC[CH2:2]N=C1C#[CH:1]>>O=C1COC[CH:2]=NC1=C=[CH2:1]
broken C2–H3; formed C1–H3
ΔE -23 ± 3 kJ/mol, barrier 288 ± 3 kJ/mol

O=C1COC[CH2:4]N=[C:3]1[C:2]#[CH:1]>>O=C1COC[CH:4]=N[C:3]12[CH:1]=[CH:2]2
broken C4–H5; formed C1–C3, C2–H5
ΔE +47 ± 3 kJ/mol, barrier 329 ± 9 kJ/mol

O=C1CO[CH2:3]C[N:2]=C1C#[CH:1]>>O=C1CO[CH:3]2C[N:2]2C1=C=[CH2:1]
broken C3–H4; formed C1–H4, N2–C3
ΔE +26 ± 3 kJ/mol, barrier 358 ± 3 kJ/mol

CCCC(C)C(=[CH2:1])[NH:2]C>>CCCC(C)/C([CH3:1])=[N:2]\C
broken N2–H3; formed C1–H3
ΔE -7 ± 3 kJ/mol, barrier 255 ± 3 kJ/mol

CCCC([C:2](NC)=[CH2:1])[CH3:3]>>CCC[C@@H]1[C@:2](NC)([CH3:1])[CH2:3]1
broken C3–H4; formed C1–H4, C2–C3
ΔE +46 ± 3 kJ/mol, barrier 332 ± 3 kJ/mol

C=[C:1](C(C)CCC)[NH:2][CH3:3]>>C=[CH:1]C(C)CCC.[NH:2]=[CH2:3]
broken C1–N2, C3–H4; formed C1–H4
ΔE +96 ± 3 kJ/mol, barrier 374 ± 9 kJ/mol